Computed activation energies (gas phase, no zero-point energy; relative to the pair in contact; from a machine-learned potential, ±0.8 kcal/mol)

reactant: CC(=O)c1ccnc[cH:1]1.N#C[CH2-:2]
product: C/C([O-])=C1/C=CN=C[CH:1]1[CH2:2]C#N
bonds: formed C1–C2
barrier: 8.8 kcal/mol